Lowest calculated barriers found (gas phase, electronic energies; products apart, ions in contact; closed-shell steps only)

Start: CO/C([O-])=C\C(C)=O
  C=C([O-])C=C=O.CO   activation energy 53 ± 1 kcal/mol; ΔE +41 ± 1 kcal/mol
  C=C(O)/C=C(/[O-])OC   activation energy 56 ± 1 kcal/mol; ΔE +18 ± 1 kcal/mol
  COC([O-])=C=C(C)O   activation energy 64 ± 1 kcal/mol; ΔE +40 ± 1 kcal/mol
  CO/C(C)=C\C(=O)[O-]   activation energy 65 ± 1 kcal/mol; ΔE +10 ± 1 kcal/mol
  C.COC([O-])=C=C=O   activation energy 78 ± 1 kcal/mol; ΔE +23 ± 1 kcal/mol

* * *

Start: NCC1(S)CCCC1
  NC=C1CCCC1.S   activation energy 62 ± 1 kcal/mol; ΔE +17 ± 1 kcal/mol
  NCC1=CCCC1.S   activation energy 66 ± 1 kcal/mol; ΔE +20 ± 1 kcal/mol
  NC1(CS)CCCC1   activation energy 68 ± 1 kcal/mol; ΔE -2 ± 1 kcal/mol
  CCCCC(=S)CN   activation energy 71 ± 1 kcal/mol; ΔE +11 ± 1 kcal/mol
  CN.S=C1CCCC1   activation energy 79 ± 1 kcal/mol; ΔE +20 ± 1 kcal/mol
  NC[C@H]1CCC[C@H]1S   activation energy 82 ± 1 kcal/mol; ΔE +2 ± 1 kcal/mol
  C=N.SC1CCCC1   activation energy 104 ± 1 kcal/mol; ΔE +25 ± 1 kcal/mol

* * *

Start: CC(C)(CN)CC[SiH3]
  CC(C)(C)CC[SiH2]N   activation energy 79 ± 1 kcal/mol; ΔE -30 ± 1 kcal/mol
  CC(C)=CC[SiH3].CN   activation energy 85 ± 2 kcal/mol; ΔE +22 ± 1 kcal/mol
  C=[SiH2].CC(C)(C)CN   activation energy 95 ± 2 kcal/mol; ΔE +41 ± 1 kcal/mol